Isomers, calculated energies in kJ/mol (gas phase, electronic energies; best shapes found; machine-learned potential)

isomer,energy
CCP/C(=N\C)C(C)N,0
CC/P=C(/CN)C(C)N,11 ± 3
CCP/C(=N/C)C(C)N,17 ± 3
CCP[C@]1([C@H](C)N)CN1,42 ± 3
[CH2-]/[NH+]=C(\PCC)C(C)N,108 ± 3

isomer,energy
CCC(=O)C(CC)NC,0
CCC(O)(/C=N/C)CC,13 ± 3
CC[C@]1(O)CC[C@@H]1NC,64 ± 3

isomer,energy
C/C=C(\[SiH3])C(C)(O)CC,0
C=C(O)[C@H](C)[C@@H]([SiH3])CC,3 ± 3
CC[C@]1([SiH3])[C@@H](C)[C@@]1(C)O,30 ± 3

isomer,energy
CC(C)=C(C)C[SiH2]F,0
CC(C)=C(C)C(F)[SiH3],245 ± 2
CC(C)[C@]1(C)[SiH2][C@H]1F,297 ± 2

isomer,energy
C#C/C=C(Br)/C(C)=C/C,0
C#C[C@H]1C(Br)=C(C)[C@@H]1C,22 ± 3
C=C1[C@H](C)[C@H]2C(=C)[C@@]12Br,54 ± 3
C#CC(CC)C(Br)=C=C,81 ± 3

isomer,energy
C[C@]1(S)OCC[C@@H]1CF,0
CC(=S)OCCCCF,5 ± 3
C[C@@H](S)[C@@H](CF)CC=O,14 ± 3
CC(=S)C(CF)CCO,34 ± 3
C=C[C@H](CF)[C@](C)(O)S,48 ± 3
C=C(S)C(CF)CCO,56 ± 3

isomer,energy
CCC/C=C/CN,0
CC[C@H]1C[C@@H]1CN,23 ± 2
CCC1C[C-]1C[NH3+],329 ± 2

isomer,energy
CC1=C(C)C(F)NC1,0
C[C@H]1CN2[C@H](F)[C@]12C,160 ± 2
C[C@@]1(F)[C@@H]2NC[C@@]21C,162 ± 2

isomer,energy
CCC(N)(C=S)OC,0
CCC(=[NH2+])C([S-])OC,49 ± 2
CCC([NH3+])([C-]=S)OC,261 ± 9

isomer,energy
C=CCC(/N=C/C)C(=O)Cl,0
C/C=N/C1=C(Cl)OCCC1,17 ± 3
C[C@H]1N=C2CCCO[C@@]21Cl,34 ± 3